[1,6] hydrogen shift: 12 computed examples (gas phase, no zero-point energy; closed-shell steps only; from a machine-learned potential)

(reaction energy, barrier; kJ/mol)
- CC#C/C=C(\[O-])CCC(C)=O → C=C([O-])CC/C(O)=C/C#CC: +57 ± 2, 70 ± 2
- CC(=O)C/C=C(/C)[O-] → C=C([O-])C/C=C(/C)O: +21 ± 1, 75 ± 1
- C=C([O-])COC(C)=O → C=C(O)COC(=C)[O-]: +17 ± 1, 75 ± 1
- CC(=O)O/C=C(/C)[O-] → C=C([O-])O/C=C(/C)O: +34 ± 1, 82 ± 1
- [O-]/C(=C\Cl)CCCO → O=C(CCl)CCC[O-]: +73 ± 2, 83 ± 2
- CC(=O)NC/C([O-])=C/OC(C)=O → C=C([O-])O/C=C(\O)CNC(C)=O: +64 ± 4, 87 ± 4
- C#CCCC(=C)[O-] → [C-]#CCCC(=C)O: +59 ± 1, 128 ± 1
- CC#C/C=C(\[O-])CCN → C=C=[C-]/C=C(\O)CCN: +109 ± 3, 174 ± 3
- C=CC(=S)CC(=C)CN → C=C(C=[NH2+])C/C([S-])=C\C: +120 ± 9, 177 ± 9
- C=C([O-])CCOC → [CH2-]OCCC(C)=O: +154 ± 1, 183 ± 1
- C=CCC/C([O-])=C\N → [CH-]=CCC/C(O)=C\N: +168 ± 2, 215 ± 2
- COC/C=C(\C)[O-] → [CH2-]OC/C=C(\C)O: +247 ± 1, 276 ± 1